Lowest calculated barriers found (electronic energies, gas phase; relative to the pair in contact; products in contact; closed-shell steps only)

reaction, barrier, reaction energy (kcal/mol)
CC(=O)OC1CS1.[F-]>>CC(=O)OC(F)C[S-]  6.9 ± 0.6  -21.8 ± 0.6
[BH4-].c1csc(C2CS2)c1>>B.CC([S-])c1cccs1  15.3 ± 0.6  -3.6 ± 0.6
[BH4-].c1csc(C2CS2)c1>>B.[S-]C/C=C1/C=CCS1  30.7 ± 0.7  18.8 ± 0.6
CC#CC1CS1.[BH4-]>>B.CC#CC(C)[S-]  14.8 ± 0.5  -3.6 ± 0.5
CC#CC1CS1.[BH4-]>>B.C/C=[C-]/C1CS1  20.8 ± 0.5  18.6 ± 0.5
O=[N+]([O-])C1CS1.[Cl-]>>O=[N+]([O-])C([S-])CCl  8.8 ± 0.5  -3.1 ± 0.5
O=[N+]([O-])C1CS1.[Cl-]>>O=[N+]([O-])C(Cl)C[S-]  14.4 ± 0.5  8.5 ± 0.5
O=[N+]([O-])C1CS1.[Cl-]>>ClC1CS1.O=N[O-]  40.1 ± 0.5  14.1 ± 0.5
C=C(C)C1CS1.[CH2-]C#N>>C=C(C)C([S-])CCC#N  6.0 ± 0.6  -44.9 ± 0.6
C=C(C)C1CS1.[CH2-]C#N>>C=C(C)C(C[S-])CC#N  6.3 ± 0.6  -41.5 ± 0.6
C=C(C)C1CS1.[CH2-]C#N>>[CH2-][C@](C)(CC#N)[C@@H]1CS1  18.4 ± 0.6  8.4 ± 0.6
C=C(C)C1CS1.[CH2-]C#N>>C=C([CH2-])C1CS1.CC#N  18.6 ± 0.6  9.0 ± 0.6
CO/C([O-])=C/SC.O>>CO/C([O-])=C/O.CS  84.8 ± 2.1  26.8 ± 0.6
BrC1CS1.[BH4-]>>B.CC=S.[Br-]  11.8 ± 0.4  -22.0 ± 0.5
BrC1CS1.[BH4-]>>CC=S.[BH3-]Br  11.8 ± 0.3  -48.5 ± 0.4
BrC1CS1.[BH4-]>>B.C1CS1.[Br-]  28.1 ± 0.5  -18.8 ± 0.6
BrC1CS1.[BH4-]>>[BH3-][SH+]C[CH-]Br  34.4 ± 0.4  7.1 ± 0.5
BrC1CS1.[BH4-]>>[BH3-][SH+]C=C.[Br-]  36.5 ± 0.3  -46.1 ± 0.6
SC1CS1.[C-]#N>>N#CCC([S-])S  11.4 ± 0.4  -28.5 ± 0.4
SC1CS1.[C-]#N>>[C-]#[N+]C(S)C[S-]  22.0 ± 0.4  -4.4 ± 0.4
SC1CS1.[C-]#N>>N#CC1CS1.[SH-]  51.3 ± 0.5  -9.5 ± 0.4
C1CS1.[Br-]>>C=CS.[Br-]  54.2 ± 2.0  -2.4 ± 0.3
C1CC1C1CS1.[O-]O>>OOCC([S-])C1CC1  4.6 ± 0.6  -35.1 ± 0.6
C1CC1C1CS1.[O-]O>>OOC(C[S-])C1CC1  6.9 ± 0.6  -33.6 ± 0.6
C1CC1C1CS1.[O-]O>>C=CC1CC1.OO[S-]  14.9 ± 0.6  -3.6 ± 0.6
C1CC1C1CS1.[O-]O>>OOCC/C=C\C[S-]  26.5 ± 0.6  -37.4 ± 0.6
C1CC1C1CS1.[O-]O>>[CH2-][C@H](COO)[C@H]1CS1  37.4 ± 0.6  19.1 ± 0.6
[Br-].c1coc(C2CS2)c1>>[S-]CC(Br)c1ccco1  15.5 ± 0.7  15.0 ± 0.7
C=[NH2+].c1ccc(OC2CS2)cc1>>C1=C[C@H]2C[NH2+][C@@H]1C=C2O[C@H]1CS1  16.6 ± 0.9  2.0 ± 0.9